Retro-[4+2] cycloaddition: 12 computed examples (electronic energies, gas phase; products apart; closed-shell steps only; ±0.6 kcal/mol)

barrier, reaction energy in kcal/mol
- C[C@@H]1C=CO[C@@H](F)N1C → C/C=C/C=O.C/N=C\F: 43.1, 20.9
- O=C(Cl)CC1N=NCOC1=O → C=N/N=C/CC(=O)Cl.O=C=O: 51.0, -10.4
- CC1=C=C(F)OC(C)C1 → C=C(C)C#CF.CC=O: 50.1, 24.5
- OC1NC=CCO1 → C=CC=N.O=CO: 36.6, 6.8
- C[C@@H]1C=CN[C@H](O)O1 → C/C=C/C=N.O=CO: 35.0, 7.7
- O=C1PC2=C1OCCC2 → C=C.C=C1PC(=O)C1=O: 55.4, 34.4
- CN1CCN=C(S)C1 → C=NC.C=NC(=C)S: 65.9, 41.3
- CC1OCOC=C1CBr → C/C=C(/C=O)CBr.C=O: 35.4, 17.9
- CC1=NOCON1C → C/N=C(\C)N=O.C=O: 32.0, 9.2
- N=C1CCNC=C1O → C=C.N=C=C(O)C=N: 81.5, 55.8
- C[C@@H]1C=CO[C@@H](F)N1C → C/C=C\C=O.C/N=C\F: 44.0, 23.5
- OC1=NNCON1C[SiH3] → C=O.N=N/C(O)=N/C[SiH3]: 18.1, 1.8